[1,2] hydrogen shift, calculated barrier and reaction energy (gas phase, no zero-point energy; closed-shell steps only; machine-learned potential)

(barrier, reaction energy; kcal/mol)
NCNO>>NC[NH2+][O-]  47.3 ± 0.3  +18.9 ± 0.3
CC1CC=NP[SiH2]1>>CC1CC=[NH+][P-][SiH2]1  51.5 ± 0.5  +10.3 ± 0.5
COBC#CCN>>CO[BH-]=C=CC=[NH2+]  61.0 ± 0.5  +32.8 ± 2.1
CC1=CCC(=C=N)C1=N>>CC1=C([NH-])C(C#[NH+])=CC1  65.8 ± 2.1  +47.9 ± 2.1
C/C=N\CC1(CC)CCO1>>C[C]NCC1(CC)CCO1  80.7 ± 0.7  +32.0 ± 0.7
CCC1=C(C)C(C)(OC)OC1>>CCC1=C(C)C(C)(OC)[OH+][CH-]1  83.7 ± 0.5  +76.5 ± 0.4